Calculated start, saddle point and product (gas phase, electronic energies; ±4 kJ/mol)

C=C(C)CC(=O)O/N=C/CCO → C=C(C)CC(=O)O.N#CCCO

Reactant (Å):
C 2.147 -0.729 0.975
C 0.791 -0.134 0.669
O 0.180 0.614 1.380
O 0.358 -0.567 -0.546
N -0.818 0.116 -1.018
C -1.861 -0.343 -0.453
C 3.208 0.342 0.974
C 3.396 1.082 -0.316
C 3.923 0.600 2.068
C -3.192 0.204 -0.834
C -4.094 -0.886 -1.404
O -5.376 -0.395 -1.744
H 2.375 -1.492 0.231
H 2.085 -1.193 1.958
H -1.794 -1.133 0.291
H 4.191 1.818 -0.231
H 2.478 1.597 -0.606
H 3.642 0.393 -1.126
H 3.758 0.060 2.990
H 4.689 1.363 2.065
H -3.659 0.622 0.063
H -3.067 1.007 -1.558
H -4.167 -1.720 -0.699
H -3.668 -1.271 -2.329
H -5.812 -0.101 -0.942

Transition state (Å), 140 kJ/mol above it:
C 2.077 -0.947 0.679
C 0.763 -0.355 0.223
O -0.238 -0.428 1.002
O 0.735 0.190 -0.920
N -0.976 0.612 -1.652
C -1.815 0.359 -0.801
C 3.132 0.103 0.932
C 3.633 0.873 -0.253
C 3.599 0.305 2.166
C -3.296 0.528 -1.030
C -4.017 -0.797 -0.812
O -5.403 -0.669 -1.054
H 2.416 -1.624 -0.107
H 1.880 -1.516 1.586
H -1.231 -0.054 0.251
H 4.445 1.537 0.034
H 2.834 1.461 -0.702
H 3.993 0.193 -1.027
H 3.229 -0.260 3.010
H 4.368 1.042 2.354
H -3.654 1.263 -0.308
H -3.498 0.900 -2.033
H -3.817 -1.173 0.194
H -3.654 -1.536 -1.524
H -5.792 -0.151 -0.347

Product (Å), at -184 kJ/mol:
C 2.944 -1.227 0.570
C 1.641 -0.783 -0.055
O 0.648 -0.750 0.839
O 1.514 -0.466 -1.212
N -1.924 0.143 -0.113
C -2.958 0.462 -0.511
C 3.789 -0.036 0.953
C 4.292 0.819 -0.171
C 4.070 0.219 2.231
C -4.277 0.826 -1.021
C -5.231 -0.371 -1.000
O -6.490 -0.015 -1.524
H 3.473 -1.826 -0.172
H 2.733 -1.834 1.447
H -0.161 -0.423 0.402
H 4.908 1.632 0.205
H 3.464 1.234 -0.745
H 4.885 0.222 -0.867
H 3.694 -0.410 3.025
H 4.684 1.064 2.509
H -4.674 1.637 -0.412
H -4.173 1.196 -2.040
H -5.308 -0.771 0.013
H -4.843 -1.158 -1.641
H -6.983 0.467 -0.859

Changing bonds at start, saddle and product (Å; atoms numbered as listed): O4-N5 1.44, 1.91, 3.66; C6-H15 1.09, 1.27, 3.07; O3-H15 2.85, 1.30, 0.98